Isomers, calculated energies in kcal/mol (electronic energies, gas phase; best shapes found; ±0.5 kcal/mol)

CBSC1=NCCN(PS)C1  0.0
CBSC(/C=N/CC)=N/PS  11.3
CBS/C(CN1CC1)=N/PS  29.4
CBS/C(CN1CC1)=[NH+]/P[S-]  40.9

C/C(C#N)=C(\F)C=N  0.0
Cc1[c-][nH+]ncc1F  31.5
CC1=C=NNC=C1F  55.5

CC(O)C#CC#N  0.0
CC1O/C1=C/C#N  0.1
CC=C=C(O)C#N  0.9
CC1OC1=C=C=N  37.0

NC(=O)C1CCO1  0.0
C=C/C(O)=C(/N)O  10.4
N/C(O)=C1/CCO1  27.4
[NH3+]/C([O-])=C1/CCO1  51.2
N=C(O)[C-]1CC[OH+]1  79.6